Substituent effects on [R]c1ccccc1 with hydrogen bromide (addition), calculated (gas phase, no zero-point energy; relative to separate molecules; lowest routes found; ±3 kJ/mol)

R = dimethylphosphino: Br.CP(C)c1ccccc1 → CP(C)C1=CCC(Br)C=C1

barrier, kJ/mol
Br.CC(C)(C)c1ccccc1 → CC(C)(C)C1=CCC(Br)C=C1: 173
Br.OB(O)c1ccccc1 → OB(O)C1=CCC(Br)C=C1: 173
Br.CP(C)c1ccccc1 → CP(C)C1=CCC(Br)C=C1: 177
Br.c1ccc(C2CC2)cc1 → BrC1C=CC(C2CC2)=CC1: 179
Br.OCc1ccccc1 → OCC1=CCC(Br)C=C1: 180
Br.C#Cc1ccccc1 → C#CC1=CCC(Br)C=C1: 186
Br.FC(F)c1ccccc1 → FC(F)C1=CCC(Br)C=C1: 189
Br.FC(F)(F)c1ccccc1 → FC(F)(F)C1=CCC(Br)C=C1: 191